Isomers, calculated energies in kcal/mol (electronic energies, gas phase; best shapes found; from a machine-learned potential)

| isomer | energy |
|---|---|
| CS(=O)C=C=COc1ccccc1 | 0.0 |
| C#CC(C1C=CC=CC1=O)S(C)=O | 5.1 ± 0.9 |
| C[S+](O)[C-]=C=COc1ccccc1 | 30.2 ± 0.9 |

| isomer | energy |
|---|---|
| O=CC(O)(O)C=O | 0.0 |
| O=CC(=O)C(O)O | 1.4 ± 0.3 |
| O=C[C@]1(O)O[C@@H]1O | 14.8 ± 0.3 |

| isomer | energy |
|---|---|
| CC(=N)OCC(=O)S | 0.0 |
| CC(=N)OCC(O)=S | 3.3 ± 0.6 |
| CC(=N)O/C=C(/O)S | 20.3 ± 0.6 |

| isomer | energy |
|---|---|
| C=C(C)C=O | 0.0 |
| C=C=COC | 38.2 ± 0.2 |
| C#CCOC | 41.8 ± 0.2 |
| C=C[CH-][O+]=C | 65.5 ± 2.0 |

| isomer | energy |
|---|---|
| CCC(=O)CP(Cl)C(C)=O | 0.0 |
| CC[C@H](C(C)=O)[C@@H]1OP1Cl | 5.5 ± 0.7 |
| CCC(C=O)P(Cl)C(C)=O | 8.4 ± 0.7 |
| C/C=C\C(O)P(Cl)C(C)=O | 18.0 ± 0.7 |
| C/C=C/C(O)P(Cl)C(C)=O | 19.4 ± 0.7 |
| CC[C@H]1OP(C(C)=O)[C@@H]1Cl | 23.6 ± 0.7 |
| CCC(C=O)O/C(C)=P/Cl | 26.2 ± 0.7 |
| CC[C@H]1O[C@@H]1P(Cl)C(C)=O | 29.1 ± 0.7 |
| CCC(O)C#P(Cl)C(C)=O | 64.9 ± 0.7 |

| isomer | energy |
|---|---|
| CNC(S)(S)N(C)OC(=O)O | 0.0 |
| CNC(S)(SC(=O)O)N(C)O | 3.1 ± 0.8 |
| CN1OC(O)(O)N(C)C1(S)S | 5.7 ± 0.8 |
| C[NH2+]C([S-])(S)N(C)OC(=O)O | 10.9 ± 0.8 |